Partners for SCc1ccco1: lowest computed barriers found (gas phase, no zero-point energy; relative to separate molecules; from a machine-learned potential, ±0.9 kcal/mol)

barrier and reaction energy in kcal/mol
isoprene → C=C(C)[C@H]1C[C@H]2C=C[C@]1(CS)O2   23   -10
1-methoxybutadiene → CO/C=C\[C@H]1C[C@H]2C=C[C@]1(CS)O2   26   -12
2-methoxybutadiene → COC1=CC[C@H]2C=C(CS)O[C@H]2C1   30   -27
hydrogen cyanide → SC[C@]12C=C[C@H](C=N1)O2   31   +12
acetic acid → CC(=O)OC1(CS)CC=CO1   35   -2
pyridine → SCC1=C[C@H]2[C@@H]3C=C[C@@H](N=C3)[C@H]2O1   36   +8